[1,2] shift of a group, calculated (gas phase, no zero-point energy; closed-shell steps only; machine-learned potential)

barrier, reaction energy in kJ/mol
CC1OCSNS1>>CC1OCS[NH+]1[S-]  264 ± 2  80 ± 2
N/C([O-])=C\OC(F)(F)F>>NC(=O)C([O-])C(F)(F)F  194 ± 3  -72 ± 3
NC(N)=C1OCC1=S>>NC(N)=C1[C]SCO1  247 ± 9  60 ± 2
COC1=C=NC(C)=CC1>>CO[C]C1=NC(C)=CC1  146 ± 3  -2 ± 3
CC1OCSNS1>>CC1OCSS1=N  205 ± 9  47 ± 2
PN1N=CN1>>PN1[CH-][NH+]=N1  144 ± 2  58 ± 3